Isomers by computed energy, kcal/mol (gas phase, no zero-point energy; best shapes found; ±0.6 kcal/mol)

CCC(C=O)NCC#N < CC/C(=C/O)NCC#N < CC/C(=C/O)C(=N)C=N < CCC1(C=O)NCC1=N < CCC1(C=O)NC=C1N < CC/C(=C/O)NC=C=N < CCC1(C=O)N[C]CN1 < CC[C@@]1(C=O)N2C[C@]21N
0.0, 6.2, 11.6, 16.2, 23.1, 32.4, 32.6, 39.7

---

CC(=C=CC(=O)O)CC=O < C=COC(C#CC)C(=O)O < C=COC(C#CC)=C(O)O
0.0, 23.5, 41.4

---

C[C@@]1(O)C[C@@H](CCF)C(=O)O1 < CC(=O)CC(CCF)C(=O)O < CC(=O)OC(=O)C(C)CCF < C/C(O)=C/C(CCF)C(=O)O < C=C(O)CC(CCF)C(=O)O < C=C1CC(CCF)C(O)(O)O1 < CC(=O)CC(CCF)=C(O)O < CC1(O)CC(CCF)=C(O)O1
0.0, 3.3, 7.0, 12.0, 13.0, 21.3, 23.3, 24.3

---

CC(F)C(=O)CBr < CC(O)(F)/C=C/Br < CC(O)(F)/C=C\Br < C=C(F)C(O)CBr < C[C@@]1(F)O[C@H]1CBr
0.0, 3.1, 5.3, 12.9, 15.0

---

CC1=C[C@@H](C#N)[C@H](C)C1 < CC#CC(C#N)C(C)C < CC#C[C@@H]1[C]NC[C@H]1C < C=C=C1C(=N)C1C(C)C
0.0, 30.6, 69.2, 75.3

---

CC1=CO[SiH2]NCN1 < CC1(C=O)NCN[SiH2]1 < C=NC(C)(C=O)[SiH2]N < C=N[SiH2]C(C)(N)C=O
0.0, 25.0, 28.8, 37.6